Loss of ammonia, calculated reaction energy and barrier (gas phase, electronic energies; products apart; closed-shell steps only; from a machine-learned potential, ±0.5 kcal/mol)

(reaction energy, barrier; kcal/mol)
C=C(C)C(N)(O)C(=C)C=O>>C=C(C)C(=O)C(=C)C=O.N  10.6  41.2
CNC(C)(C)N>>C=C(C)NC.N  12.4  67.0
NCCCNO>>C=CCNO.N  17.4  73.2
C/C(=C/S)OC(=N)N>>Cc1csc(=N)o1.N  2.4  46.0
CNC(C)(N)C(C)C>>CNC(C)=C(C)C.N  14.2  66.7
CC(Cl)CNN>>CC(Cl)C=N.N  -11.2  65.4